Loss of hydrogen chloride, calculated (gas phase, electronic energies; products apart; closed-shell steps only; ±0.6 kcal/mol)

(reaction energy; kcal/mol)
CCC(C)(C)C(C)(Cl)CC → C/C=C(\C)C(C)(C)CC.Cl: 17.1
CNC1(Cl)CCCC1=S → CNC1=CCCC1=S.Cl: 8.9
C[C@]1(O)C(=O)[C@H](Cl)[C@H]1F → CC1(O)C(=O)C=C1F.Cl: 14.1
CC/C(=C/CCl)CN → C=C/C(=C\C)CN.Cl: 15.5
CC[C@H](CF)[C@H](C)Cl → C/C=C(\CC)CF.Cl: 18.5
C=C1CCC(Cl)O1 → C=C1CC=CO1.Cl: 20.4
C/C(CN)=C(/Cl)C(C)S → CC(S)=C=C(C)CN.Cl: 26.5
C/C=C/C(C)=C(\N)Cl → C/C=C/C(C)=C=N.Cl: 22.9
CC[C@H](CF)[C@H](C)Cl → C=CC(CC)CF.Cl: 21.9
C/C(=C/C(=O)Cl)N(C)O → Cc1cc(=O)on1C.Cl: -7.0
C/C(Cl)=C(/C)CC(=N)S → C=C=C(C)CC(=N)S.Cl: 30.9
C=CC(O)(Cl)C#CC → C=CC(=O)C#CC.Cl: 2.0